Easiest reactions found, calculated (gas phase, no zero-point energy; reactants and products apart; from a machine-learned potential)

Start: N=COCC=O.O=C1C=NC1F
1. O=CCO/C=N\[C@H]1N2[C@@H](F)[C@]12O; Ea = 34.5 ± 0.8 kcal/mol, ΔE = 15.9 ± 0.8 kcal/mol
2. C=NC(F)C(=O)O/C=C/OC=N; Ea = 61.2 ± 0.9 kcal/mol, ΔE = -24.5 ± 0.8 kcal/mol
Start: CCC1=C(SN)CCC1
1. C/C=C1\CCCC1=S.N; Ea = 54.5 ± 0.7 kcal/mol, ΔE = 4.0 ± 0.6 kcal/mol
2. C/C=C1/CCCC1=S.N; Ea = 55.9 ± 0.6 kcal/mol, ΔE = 6.4 ± 0.6 kcal/mol
3. CC=C=C(CCC)SN; Ea = 106.9 ± 0.7 kcal/mol, ΔE = 28.8 ± 0.6 kcal/mol
Start: CCl.O=[O+][O-]
1. OOOCCl; Ea = 28.5 ± 2.0 kcal/mol, ΔE = -44.1 ± 0.3 kcal/mol
2. COOOCl; Ea = 68.6 ± 0.3 kcal/mol, ΔE = -4.6 ± 0.3 kcal/mol
Start: CNC1=CCN1O
1. C=C/C(=N/O)NC; Ea = 19.1 ± 0.5 kcal/mol, ΔE = -24.6 ± 0.5 kcal/mol
2. CN=C=CC=N.O; Ea = 78.2 ± 0.5 kcal/mol, ΔE = -30.7 ± 0.5 kcal/mol
Start: C=C(C)C(C)/N=C(/N)C#CBr
1. C=C(C)/C(C)=N/C(N)=C=CBr; Ea = 29.2 ± 0.8 kcal/mol, ΔE = -7.8 ± 0.8 kcal/mol
2. C=C(C)C(C)NC(=N)C#CBr; Ea = 45.8 ± 0.8 kcal/mol, ΔE = -0.8 ± 0.8 kcal/mol
3. CC1N(C(=N)C#CBr)C1(C)C; Ea = 65.9 ± 0.8 kcal/mol, ΔE = 9.8 ± 0.8 kcal/mol
4. C=C(C)/C=N\C(N)=C=C(C)Br; Ea = 68.7 ± 0.8 kcal/mol, ΔE = -3.1 ± 0.8 kcal/mol
Start: FC12CC=C1CC2
1. C=CC1=C(F)CC1; Ea = 33.1 ± 0.5 kcal/mol, ΔE = -32.3 ± 0.5 kcal/mol
2. C1=C2CC=C2C1.F; Ea = 69.5 ± 0.5 kcal/mol, ΔE = 36.2 ± 0.6 kcal/mol
Start: C=[N+](C)[O-].CC(=O)NCCl
1. C=N.CC(=O)ON(C)CCl; Ea = 29.7 ± 0.7 kcal/mol, ΔE = 5.0 ± 0.7 kcal/mol
2. CC(=O)NCON(C)CCl; Ea = 36.3 ± 0.7 kcal/mol, ΔE = -15.0 ± 0.7 kcal/mol
Start: O[C@]1(F)CC[C@@H]1F
1. F.O=C1CCC1F; Ea = 48.3 ± 0.5 kcal/mol, ΔE = 13.2 ± 0.5 kcal/mol
2. F.OC1=CCC1F; Ea = 63.6 ± 0.5 kcal/mol, ΔE = 24.8 ± 0.5 kcal/mol
3. F.O=C(F)C1CC1; Ea = 63.7 ± 0.5 kcal/mol, ΔE = -3.1 ± 0.5 kcal/mol
4. F.OC1=C(F)CC1; Ea = 66.3 ± 0.5 kcal/mol, ΔE = 25.4 ± 0.5 kcal/mol
5. F.OC1(F)C=CC1; Ea = 68.5 ± 0.5 kcal/mol, ΔE = 21.4 ± 0.5 kcal/mol
6. CCC(F)C(=O)F; Ea = 77.6 ± 0.5 kcal/mol, ΔE = -17.4 ± 0.5 kcal/mol
7. C=CCC(=O)F.F; Ea = 77.8 ± 0.5 kcal/mol, ΔE = -5.8 ± 0.5 kcal/mol